Addition, calculated (gas phase, electronic energies; relative to separate molecules; closed-shell steps only)

barrier, reaction energy in kcal/mol
CC(=N)C(C)=O.S | CC(=O)C(C)(N)S | 26.0 ± 0.5 | -14.2 ± 0.5
CC(=N)P(C)C.F | CP(C)C(C)(N)F | 27.1 ± 0.5 | -13.5 ± 0.5
C#N.CC=N | C=CNC=N | 35.1 ± 0.3 | -12.1 ± 0.4
CN=C(F)F.N=C1CC=CP1 | C=NC(F)(F)C1CCC(=N)P1 | 36.3 ± 0.8 | -24.2 ± 0.8
C1=CCC=C1.COC(=O)CC=N | CO/C(=C/C=N)OC1C=CCC1 | 38.2 ± 0.9 | 9.0 ± 0.8
CC(=N)CC#N.c1cc[nH]c1 | C=C(CC#N)NC1C=CNC1 | 49.6 ± 0.8 | 10.3 ± 0.8
C=COC.N=CC[SiH3] | COCC/N=C\C[SiH3] | 56.2 ± 0.6 | -14.5 ± 0.6
F.N=CCc1ccc(Cl)cc1 | N=CCC1(F)C=CC(Cl)=CC1 | 59.9 ± 0.8 | 19.1 ± 0.8
CC(=N)C#N.Oc1ccccc1 | C[C@@](N)(C#N)[C@@H]1C=C=C(O)C=C1 | 71.6 ± 0.8 | 53.5 ± 0.9
C=CO.C[Si](C)(C)CC=N | CC(O)C[Si](C)(C)CC=N | 88.0 ± 0.7 | -21.8 ± 0.7